Computed reactions, easiest found (gas phase, electronic energies; products apart; ±4 kJ/mol)

**CCC(=O)OC(=O)CS(C)(=O)=O**

| product | reaction energy (kJ/mol) | barrier (kJ/mol) |
|---|---|---|
| CC=C=O.CS(=O)(=O)CC(=O)O | +114 | 168 |
| C=S(C)(=O)OC(=O)CC.O=C=O | +126 | 194 |
| CCC(=O)OC(=O)C=S(C)(=O)O | +141 | 230 |
| C=S(=O)(O)CC(=O)OC(=O)CC | +189 | 278 |
| CCC(=O)O/C(O)=C/S(C)(=O)=O | +43 | 291 |
| C=S1(=O)CC(O)(OC(=O)CC)O1 | +223 | 294 |

---

**CCC1(CC)NC=C1F**

| product | reaction energy (kJ/mol) | barrier (kJ/mol) |
|---|---|---|
| CCC(CC)=C(F)C=N | -86 | 131 |
| C=C.CCC1=C(F)CN1 | +114 | 262 |
| CC.CCC1=NC=C1F | +194 | 376 |

---

**CP(C)C(N)(O)C#N**

| product | reaction energy (kJ/mol) | barrier (kJ/mol) |
|---|---|---|
| CP(C)C(=O)C#N.N | +47 | 166 |
| CP(C)C(=N)C#N.O | +47 | 229 |